[1,2] shift of a group, calculated barrier (gas phase, no zero-point energy; closed-shell steps only; from a machine-learned potential)

barrier in kcal/mol
- CC(N)(Cl)C(=S)Cl → CC(=[NH2+])C([S-])(Cl)Cl: 18 ± 1
- NC1(Cl)BNCCCC1 → [NH2+]=C1CCCCN[BH-]1Cl: 36 ± 1
- CC1=CCNPC1(F)Br → CC1=CCN[PH](Br)=C1F: 38 ± 2
- CC(S)(Cl)C1(/N=C/Cl)CC1 → C[C-]([SH+]Cl)C1(/N=C/Cl)CC1: 42 ± 1
- CCSC#CC(C)Cl → C/C=C(/Cl)[C]SCC: 46 ± 1
- C=C=C(Br)SC → C=C(Br)[C]SC: 47 ± 2
- CCN(OC)PC → CCN=[PH](C)OC: 47 ± 2
- O[C@@H]1SC[C@H](O)NS1 → O[CH-][S+]1NC(O)CS1: 55 ± 2
- ClC1=C=CCCS1 → ClC1=CCCS[C]1: 58 ± 1
- CC(=S)C1CN1 → CC(=S)[NH+]1[CH-]C1: 63 ± 1
- ClC1=C=CCCS1 → Cl[S+]1C#C[CH-]CC1: 64 ± 1
- C=CC(/[S+]=C/C=[N+]([O-])[O-])C(C)(C)C → C=CC(S/C=C\ON=O)C(C)(C)C: 66 ± 1